Easiest reactions found, calculated (gas phase, no zero-point energy; relative to the pair in contact; products in contact)

Reactant: C[O-].ClCC1CO1
Product: CO.Cl[CH-]C1CO1
Barrier: 0.18 ± 0.02 eV
Reaction energy: 0.11 ± 0.02 eV

Reactant: C[O-].ClCC1CO1
Product: COCC1CO1.[Cl-]
Barrier: 0.26 ± 0.02 eV
Reaction energy: -1.90 ± 0.02 eV

Reactant: C[O-].ClCC1CO1
Product: COCC([O-])CCl
Barrier: 0.42 ± 0.02 eV
Reaction energy: -1.34 ± 0.02 eV

Reactant: N#Cc1ccc(C2CO2)cc1.[F-]
Product: N#Cc1ccc(C([O-])CF)cc1
Barrier: 0.53 ± 0.04 eV
Reaction energy: -0.39 ± 0.04 eV

Reactant: N#Cc1ccc(C2CO2)cc1.[F-]
Product: N#Cc1ccc(C(F)C[O-])cc1
Barrier: 0.66 ± 0.04 eV
Reaction energy: -0.17 ± 0.04 eV

Reactant: N#Cc1ccc(C2CO2)cc1.[F-]
Product: C=C([O-])c1ccc(C#N)cc1.F
Barrier: 1.66 ± 0.09 eV
Reaction energy: -1.38 ± 0.04 eV

Reactant: N#Cc1ccc(C2CO2)cc1.[F-]
Product: F.N#Cc1ccc(/C=C/[O-])cc1
Barrier: 1.79 ± 0.09 eV
Reaction energy: -2.07 ± 0.04 eV

Reactant: N#Cc1ccc(C2CO2)cc1.[F-]
Product: F.N#Cc1ccc(/C=C\[O-])cc1
Barrier: 1.91 ± 0.09 eV
Reaction energy: -1.70 ± 0.04 eV

Reactant: N#Cc1ccc(C2CO2)cc1.[F-]
Product: N#Cc1ccc([CH-]OCF)cc1
Barrier: 2.12 ± 0.04 eV
Reaction energy: -0.01 ± 0.04 eV

Reactant: C=[O+]C.FC(F)(F)C1CO1
Product: C[O+]1COC(C(F)(F)F)C1
Barrier: 1.08 ± 0.03 eV
Reaction energy: -1.00 ± 0.03 eV

Reactant: C=[O+]C.FC(F)(F)C1CO1
Product: C[O+]1COCC1C(F)(F)F
Barrier: 1.10 ± 0.03 eV
Reaction energy: -0.94 ± 0.03 eV

Reactant: C=[O+]C.FC(F)(F)C1CO1
Product: C=O.C[O+]1CC1C(F)(F)F
Barrier: 2.27 ± 0.03 eV
Reaction energy: 0.25 ± 0.03 eV

Reactant: C=[O+]C.FC(F)(F)C1CO1
Product: C=O.CF.F[C+](F)C1CO1
Barrier: 2.63 ± 0.03 eV
Reaction energy: 1.72 ± 0.03 eV

Reactant: C=[O+]C.FC(F)(F)C1CO1
Product: C.O=C[O+]1CC1C(F)(F)F
Barrier: 3.09 ± 0.03 eV
Reaction energy: 0.40 ± 0.03 eV

Reactant: C=[O+]C.FC(F)(F)C1CO1
Product: COC/[O+]=C/CC(F)(F)F
Barrier: 3.13 ± 0.09 eV
Reaction energy: -1.20 ± 0.03 eV

Reactant: C=[O+]C.FC(F)(F)C1CO1
Product: C=[O+]CC(CO)C(F)(F)F
Barrier: 3.73 ± 0.04 eV
Reaction energy: -1.12 ± 0.03 eV

Reactant: C=[O+]C.FC(F)(F)C1CO1
Product: COC[O+]1CC1=C(F)F.F
Barrier: 3.80 ± 0.03 eV
Reaction energy: 1.66 ± 0.03 eV

Reactant: C1CC(C2CO2)C1.[Cl-]
Product: [O-]CC(Cl)C1CCC1
Barrier: 1.04 ± 0.02 eV
Reaction energy: 0.78 ± 0.02 eV

Reactant: C1CC(C2CO2)C1.[Cl-]
Product: OCC=C1CCC1.[Cl-]
Barrier: 2.13 ± 0.02 eV
Reaction energy: -0.73 ± 0.02 eV

Reactant: C1CC(C2CO2)C1.[Cl-]
Product: C=CC1CCC1.[O-]Cl
Barrier: 3.21 ± 0.02 eV
Reaction energy: 2.36 ± 0.02 eV

Reactant: CS(=O)C1CO1.[Cl-]
Product: CS(=O)C([O-])CCl
Barrier: 0.70 ± 0.02 eV
Reaction energy: 0.09 ± 0.02 eV

Reactant: CS(=O)C1CO1.[Cl-]
Product: CS(=O)C(Cl)C[O-]
Barrier: 1.16 ± 0.02 eV
Reaction energy: 0.66 ± 0.02 eV

Reactant: CS(=O)C1CO1.[Cl-]
Product: CCl.[O-]SC1CO1
Barrier: 1.81 ± 0.02 eV
Reaction energy: 1.20 ± 0.02 eV

Reactant: CS(=O)C1CO1.[Cl-]
Product: C/S([O-])=C\OCCl
Barrier: 2.63 ± 0.02 eV
Reaction energy: 1.50 ± 0.02 eV

Reactant: CC(=O)OC1CO1.[C-]#N
Product: C[C@@]([O-])(C#N)O[C@@H]1CO1
Barrier: 0.38 ± 0.03 eV
Reaction energy: 0.09 ± 0.03 eV

Reactant: CC(=O)OC1CO1.[C-]#N
Product: CC(=O)[O-].N#CCC=O
Barrier: 0.57 ± 0.03 eV
Reaction energy: -2.12 ± 0.03 eV

Reactant: CC(=O)OC1CO1.[C-]#N
Product: C#N.C=C([O-])OC1CO1
Barrier: 0.69 ± 0.03 eV
Reaction energy: 0.51 ± 0.03 eV

Reactant: CC(=O)OC1CO1.[C-]#N
Product: C=COC(C)=O.N#C[O-]
Barrier: 1.86 ± 0.03 eV
Reaction energy: -1.74 ± 0.03 eV

Reactant: C#CC1CO1.[BH4-]
Product: B.C#CC(C)[O-]
Barrier: 0.82 ± 0.02 eV
Reaction energy: 0.01 ± 0.02 eV

Reactant: C#CC1CO1.[BH4-]
Product: B.C#CCC[O-]
Barrier: 0.96 ± 0.02 eV
Reaction energy: 0.26 ± 0.02 eV

Reactant: C#CC1CO1.[BH4-]
Product: C#CC=C.[BH3-]O
Barrier: 1.62 ± 0.02 eV
Reaction energy: -1.81 ± 0.02 eV

Reactant: C=CC1CO1.[Cl-]
Product: C=CC(Cl)C[O-]
Barrier: 1.07 ± 0.02 eV
Reaction energy: 0.71 ± 0.02 eV

Reactant: C=CC1CO1.[Cl-]
Product: [O-]C/C=C\CCl
Barrier: 1.32 ± 0.02 eV
Reaction energy: 1.04 ± 0.02 eV

Reactant: C[O-].Nc1ccc(C2CO2)cc1
Product: COCC([O-])c1ccc(N)cc1
Barrier: 0.46 ± 0.04 eV
Reaction energy: -1.03 ± 0.04 eV

Reactant: C[O-].Nc1ccc(C2CO2)cc1
Product: COCO[CH-]c1ccc(N)cc1
Barrier: 2.05 ± 0.04 eV
Reaction energy: -0.03 ± 0.04 eV

Reactant: CS(=O)(=O)C1CO1.O=[N+]=O
Product: CS(=O)(=O)C1OC[N+](=O)O1
Barrier: 2.20 ± 0.03 eV
Reaction energy: -1.16 ± 0.03 eV

Reactant: N#CC1CO1.[CH2-]C#N
Product: N#CCC(C#N)C[O-]
Barrier: 0.34 ± 0.03 eV
Reaction energy: -1.93 ± 0.02 eV

Reactant: N#CC1CO1.[CH2-]C#N
Product: N#CCCC([O-])C#N
Barrier: 0.35 ± 0.02 eV
Reaction energy: -2.15 ± 0.02 eV

Reactant: N#CC1CO1.[CH2-]C#N
Product: CC#N.N#CC1[CH-]O1
Barrier: 0.79 ± 0.03 eV
Reaction energy: 0.49 ± 0.03 eV

Reactant: N#CC1CO1.[CH2-]C#N
Product: N#CCN=C=CC[O-]
Barrier: 1.32 ± 0.02 eV
Reaction energy: 0.17 ± 0.03 eV

Reactant: C1CO1.O=N[O-]
Product: O=NOCC[O-]
Barrier: 0.81 ± 0.02 eV
Reaction energy: 0.31 ± 0.02 eV

Reactant: C1CO1.O=N[O-]
Product: C=C.O=NO[O-]
Barrier: 3.18 ± 0.03 eV
Reaction energy: 2.22 ± 0.02 eV